Computed barriers and reaction energies (gas phase, no zero-point energy; relative to separate molecules; closed-shell steps only)

reactant: C/[CH:1]=C/[N:2]1O[CH2:3]1.NNS[C:4](F)=[S:5]
product: C[C@H:1]1C=[N:2]O[CH2:3][S:5][C@@:4]1(F)SNN
bonds: broken N2–C3; formed C1–C4, C3–S5
barrier: 50.1 ± 2.2 kcal/mol
reaction energy: -35.6 ± 0.8 kcal/mol